Easiest reactions found, calculated (gas phase, no zero-point energy; reactants and products apart)

Reactions of C=N.[SiH4]

| product | reaction energy (kcal/mol) | barrier (kcal/mol) | kind |
|---|---|---|---|
| C=N[SiH3].[H][H] | -3.5 ± 0.2 | 44.0 ± 0.2 |  |
| NC[SiH3] | -25.3 ± 0.2 | 46.9 ± 0.2 | addition |
| CN[SiH3] | -39.5 ± 0.2 | 47.0 ± 0.2 | addition |
| N=C[SiH3].[H][H] | 7.7 ± 0.2 | 80.3 ± 0.2 |  |

---

Reactions of C=P.N=COC(F)(F)F

| product | reaction energy (kcal/mol) | barrier (kcal/mol) | kind |
|---|---|---|---|
| CP/N=C/OC(F)(F)F | -31.3 ± 0.6 | 33.2 ± 0.6 | addition |
| C=PNCOC(F)(F)F | -29.6 ± 0.6 | 38.9 ± 0.6 | addition |
| C=PC(N)OC(F)(F)F | -17.1 ± 0.6 | 42.9 ± 0.6 | addition |
| N=CCPOC(F)(F)F | -38.1 ± 0.6 | 43.4 ± 0.6 |  |
| C=N.C=POC(F)(F)F | -11.8 ± 0.6 | 55.4 ± 0.7 |  |

---

Reactions of CC(C)(C)C=N.NO

| product | reaction energy (kcal/mol) | barrier (kcal/mol) | kind |
|---|---|---|---|
| CC(C)(C)C(N)NO | -18.4 ± 0.6 | 39.9 ± 0.6 | addition |
| CC(C)(C)C(N)ON | -18.0 ± 0.6 | 40.6 ± 0.6 | addition |
| CC(C)C.N=CON | -2.4 ± 0.6 | 85.3 ± 0.6 |  |

---

Reactions of C=[N+]=[N-].N=Cc1ccc(Cl)cc1

| product | reaction energy (kcal/mol) | barrier (kcal/mol) | kind |
|---|---|---|---|
| N=CC1=CC=C(Cl)[C@H]2CN=N[C@@H]12 | -7.4 ± 0.9 | 23.3 ± 0.8 | [3+2] cycloaddition |
| N=CC1=CC=C(Cl)[C@H]2N=NC[C@@H]12 | -7.3 ± 0.8 | 25.3 ± 0.8 | cycloaddition |
| N=CC1=C[C@H]2N=NC[C@@]2(Cl)C=C1 | -5.3 ± 0.9 | 26.1 ± 0.8 | [3+2] cycloaddition |
| N=C[C@]12C=CC(Cl)=C[C@H]1N=NC2 | 0.3 ± 0.8 | 28.4 ± 0.8 | [3+2] cycloaddition |
| [N-]=NC/[NH+]=C\c1ccc(Cl)cc1 | 14.2 ± 2.2 | 29.7 ± 2.2 | addition |